Calculated reactions, lowest barriers found (gas phase, no zero-point energy; machine-learned potential, ±2 kJ/mol)

product, barrier, reaction energy (kJ/mol)

# CO[SiH2]S(C)(=O)=O
CO[SiH]=S(C)(=O)O	208	+141  ([1,3] hydrogen shift)
C=S(=O)(O)[SiH2]OC	245	+181  ([1,3] hydrogen shift)